Loss of acetone, calculated (electronic energies, gas phase; products apart; closed-shell steps only; ±2 kJ/mol)

(barrier, reaction energy; kJ/mol)
CC(=O)CC(C)(C)O → CC(C)=O.CC(C)=O: 359, 51
CC(=O)CC(C)(C)O → C=C(C)O.CC(C)=O: 161, 97
CC(C)(O)C(C)(C)C#N → CC(C)=O.CC(C)C#N: 355, 44
CC(C)(O)C(C)(C)C#N → CC(C)=C=N.CC(C)=O: 214, 156